Isomers, calculated energies in kcal/mol (gas phase, no zero-point energy; best shapes found; from a machine-learned potential, ±0.6 kcal/mol)

| isomer | energy |
|---|---|
| C=C1[SiH2]CC(C)/C1=N/O | 0.0 |
| CC1=C(N=O)C(C)C[SiH2]1 | 9.7 |
| C[C@]12C[SiH2][C@@]1(C)/C2=N/O | 29.8 |

| isomer | energy |
|---|---|
| C/C=C(\C)CBOCC | 0.0 |
| C/C=C(\C)CBCCO | 34.2 |
| C/C=C(\C)C[BH2-]CC=[OH+] | 58.3 |

| isomer | energy |
|---|---|
| CC1=C[C@@H](Br)O[C@@H]1N | 0.0 |
| C[C@H]1C(Br)=CO[C@@H]1N | 6.2 |
| C[C@H](C=N)[C@@H](Br)C=O | 9.2 |
| CC(C=N)/C(Br)=C\O | 14.7 |
| C[C@@H]1[C@@H](N)[C@@]1(Br)C=O | 16.6 |

| isomer | energy |
|---|---|
| CS[C@@H]1CC[C@H](S(C)(=O)=O)CC1 | 0.0 |
| C=S(=O)(O)C1CCC(SC)CC1 | 45.6 |
| CSC1CCC(=S(C)(=O)O)CC1 | 51.0 |
| C=CC(CCC=S(C)(=O)O)SC | 70.7 |